Computed reactions, easiest found (gas phase, no zero-point energy; reactants and products apart; closed-shell steps only; from a machine-learned potential)

reaction, reaction energy, barrier (kJ/mol)
C#[N+][O-].Nc1ccc(CS(=O)(=O)Cl)cc1 -> O=S(=O)(Cl)Cc1ccc(N/C=N\O)cc1 | -120 ± 4 | 79 ± 4
C#[N+][O-].Nc1ccc(CS(=O)(=O)Cl)cc1 -> C#N.Nc1ccc(C(O)S(=O)(=O)Cl)cc1 | -200 ± 4 | 275 ± 4
C#[N+][O-].Nc1ccc(CS(=O)(=O)Cl)cc1 -> C#N.Nc1ccc(CS2(=O)(Cl)OO2)cc1 | 194 ± 4 | 316 ± 5
C#[N+][O-].O=C(O)CS(=O)(=O)Cl -> C#N.O=C(O)C(O)S(=O)(=O)Cl | -202 ± 3 | 280 ± 3
C#[N+][O-].N#CCCS(=O)(=O)Cl -> O=S(=O)(Cl)CCc1ncno1 | -231 ± 3 | 57 ± 3
C#[N+][O-].N#CCCS(=O)(=O)Cl -> O=S(=O)(Cl)CCC#[N+]/C=N\[O-] | 160 ± 9 | 161 ± 9
C#[N+][O-].N#CCCS(=O)(=O)Cl -> N#CCCS1(=O)(Cl)OC=NO1 | 21 ± 3 | 182 ± 3
C#[N+][O-].N#CCCS(=O)(=O)Cl -> N#CCC=S(=O)=O.O/N=C\Cl | 48 ± 3 | 207 ± 3
C#[N+][O-].N#CCCS(=O)(=O)Cl -> C#N.N#CCCS1(=O)(Cl)OO1 | 208 ± 3 | 297 ± 3